Calculated reaction energies (electronic energies, gas phase; reactants and products apart; from a machine-learned potential, ±1.8 kJ/mol)

Reactant: C#[N+][O-].NC(=O)CS
Product: C#N.NC(=O)C[SH]=O
Reaction energy: -125 kJ/mol

Reactant: C#[N+][O-].NC(=O)CS
Product: C#N.NC(=O)CSO
Reaction energy: -171 kJ/mol

Reactant: C#[N+][O-].SCS
Product: O/N=C\SCS
Reaction energy: -143 kJ/mol

Reactant: C#[N+][O-].SCS
Product: C=NOSCS
Reaction energy: -60 kJ/mol

Reactant: C#[N+][O-].SCS
Product: O/N=C\C(S)S
Reaction energy: -133 kJ/mol

Reactant: C#[N+][O-].SCS
Product: C#N.O=[SH]CS
Reaction energy: -123 kJ/mol

Reactant: C#[N+][O-].SCS
Product: C#N.OSCS
Reaction energy: -174 kJ/mol